Computed barriers for different R in [R]CC#N with methanethiolate (substitution at carbon) (gas phase, electronic energies; relative to the pair in contact; products in contact; lowest routes found; ±2 kJ/mol)

R = phenyl: C[S-].N#CCc1ccccc1 → CSC#N.[CH2-]c1ccccc1

| R | barrier (kJ/mol) | reaction energy (kJ/mol) |
|---|---|---|
| methylsulfinyl | 130 | 117 |
| trifluoromethyl | 166 | 147 |
| ethynyl | 166 | 147 |
| phenyl | 179 | 159 |
| difluoromethyl | 187 | 173 |
| acetoxy | 205 | 189 |